Loss of water, calculated barrier and reaction energy (electronic energies, gas phase; products apart; closed-shell steps only; machine-learned potential, ±0.03 eV)

barrier, reaction energy in eV
- C/N=C(/CF)C(C)O → C=C/C(CF)=N\C.O: 3.18, 0.58
- CN[C@H](O)[C@@H](N)[C@](C)(O)S → CN[C@H](O)[C@@H](N)C(C)=S.O: 1.82, 0.66
- CSCC(C)NO → CSCC(C)=N.O: 2.76, -1.23
- N[C@]1(O)CCC[C@]1(N)S → N=C1CCCC1(N)S.O: 2.29, 0.43
- OCC(S)CCF → C=C(S)CCF.O: 3.19, 0.54
- C[C@]1(O)CC[C@@H]([SiH3])C1=O → C=C1CCC([SiH3])C1=O.O: 3.12, 0.66
- C/C(=N\NCO)C(C)C → C=N/N=C(\C)C(C)C.O: 2.52, 0.49
- C/C=C(\N)C(Cl)CO → C=C(Cl)/C(N)=C/C.O: 3.23, 0.56
- C=C/C(=C(\Br)CC)C(N)O → C=C/C(C=N)=C(\Br)CC.O: 2.43, 0.45
- CC1=NOCC(O)C1 → CC1=NOC=CC1.O: 3.32, 0.47
- CO/C=C/[C@H](F)[C@H](N)O → CO/C=C/C(F)C=N.O: 2.63, 0.79
- Cc1ncccc1CO → C=c1cccnc1=C.O: 3.17, 1.55
- COCC(F)(OC)N(O)O → COCC(F)(N=O)OC.O: 2.14, -0.17
- C=NC#CS/C=C/NO → C=NC#CSC=C=N.O: 3.19, -0.75
- CO[C@]1(C)OCN[C@H]1O → COC1(C)C=NCO1.O: 2.48, 0.41